Easiest reactions found, calculated (gas phase, no zero-point energy; products apart; closed-shell steps only)

Cc1ccc(CS)cc1

| product | barrier (kcal/mol) | reaction energy (kcal/mol) | kind |
|---|---|---|---|
| CC1=CCC2(C=C1)CS2 | 60.5 ± 2.1 | 27.6 ± 0.6 |  |
| C=S.Cc1ccccc1 | 82.8 ± 0.6 | 28.0 ± 0.6 |  |
| SCC1=C[C@H]2C[C@H]2C=C1 | 86.9 ± 2.1 | 37.0 ± 0.6 |  |